Computed reactions, easiest found (gas phase, electronic energies; reactants and products apart; closed-shell steps only)

C1=N[C@@H]2ON[C@H]12

| product | barrier (kcal/mol) | reaction energy (kcal/mol) | kind |
|---|---|---|---|
| C1=CNOC=N1 | 27.7 ± 0.5 | -35.5 ± 0.4 | ring opening |
| C#N.N=CC=O | 31.6 ± 2.1 | -58.6 ± 0.4 | loss of hydrogen cyanide |
| [O-]NC1C=[N+]=C1 | 32.6 ± 2.0 | +30.7 ± 2.1 | ring opening |
| N=C/C=N\C=O | 35.1 ± 2.1 | -70.3 ± 0.4 |  |
| C1=CN=C1.N=O | 54.2 ± 0.5 | +53.6 ± 0.4 | retro-[2+2] cycloaddition |
| C1=N[C-]2O[NH2+]C12 | 104.0 ± 0.4 | +64.7 ± 0.5 | hydrogen shift |

C=C=C(C)C(N)ON

| product | barrier (kcal/mol) | reaction energy (kcal/mol) | kind |
|---|---|---|---|
| C=C/C(C)=C\N.N=O | 39.7 ± 0.6 | +12.2 ± 2.1 |  |
| C=C=C(C)C=N.NO | 49.0 ± 0.6 | +12.8 ± 0.6 |  |
| CC#CC.N=CON | 50.4 ± 0.6 | +10.7 ± 0.6 |  |
| C=[C-]/C(C)=C(/N)O[NH3+] | 69.5 ± 0.6 | +68.6 ± 0.6 | [1,3] hydrogen shift |

CN1CCN(C(N)CO)C1

| product | barrier (kcal/mol) | reaction energy (kcal/mol) | kind |
|---|---|---|---|
| C=NCCN(C)C(N)CO | 79.2 ± 0.7 | +10.3 ± 0.7 |  |
| C=C(N)N1CCN(C)C1.O | 81.9 ± 0.7 | +4.0 ± 0.7 | loss of water |

C=CC(O)(F)S.NN[C@@H]1[C@H]2O[C@@H]12

| product | barrier (kcal/mol) | reaction energy (kcal/mol) | kind |
|---|---|---|---|
| O[C@@](F)(S)CCNN[C@@H]1[C@H]2O[C@@H]12 | 42.6 ± 0.8 | -21.8 ± 0.8 | addition |
| C[C@@H](NN[C@@H]1[C@H]2O[C@@H]12)[C@](O)(F)S | 53.4 ± 0.8 | -24.3 ± 0.8 | addition |

COC(C)C(C)(F)F

| product | barrier (kcal/mol) | reaction energy (kcal/mol) | kind |
|---|---|---|---|
| C=C(F)C(C)OC.F | 67.1 ± 0.6 | +24.0 ± 0.6 | loss of hydrogen fluoride |
| CO/C(C)=C(\C)F.F | 68.9 ± 0.6 | +22.7 ± 0.6 | loss of hydrogen fluoride |
| CO/C(C)=C(/C)F.F | 70.6 ± 0.6 | +24.0 ± 0.6 | loss of hydrogen fluoride |
| C=CC(C)(F)F.CO | 72.6 ± 0.6 | +20.3 ± 0.6 | loss of methanol |
| CO[C@@](C)(F)[C@H](C)F | 77.6 ± 0.6 | +0.8 ± 0.6 |  |
| C.CC(=O)C(C)(F)F | 90.4 ± 2.1 | -1.3 ± 0.6 | loss of methane |
| C[C@@H]1OC[C@@]1(C)F.F | 94.2 ± 0.6 | +19.0 ± 0.6 | loss of hydrogen fluoride |

CC1CONC(=N)S1

| product | barrier (kcal/mol) | reaction energy (kcal/mol) | kind |
|---|---|---|---|
| CC1CON=C(N)S1 | 42.6 ± 0.6 | -5.9 ± 0.6 | [1,3] hydrogen shift |
| CC(C=O)SC(=N)N | 51.5 ± 0.6 | -37.1 ± 0.6 |  |
| C=CCONC(N)=S | 58.2 ± 0.6 | +4.8 ± 0.6 |  |
| CC(S)CONC#N | 66.7 ± 0.6 | +16.2 ± 0.6 |  |
| CC(S)CON=C=N | 67.8 ± 0.6 | +22.1 ± 0.6 |  |